[3,3] sigmatropic shift: 10 computed examples (gas phase, no zero-point energy; closed-shell steps only; from a machine-learned potential)

reaction energy, barrier in kJ/mol
C/C=C1/CN=CNC1 → C=C1CN(C=N)C1C: +82 ± 2, 257 ± 2
C=C[C@](C)(O)[C@@H](Cl)C(=O)Cl → C/C(O)=C\CO/C(Cl)=C\Cl: +100 ± 3, 193 ± 3
F/C=C1/NC1N=S → N=C1C=NSC1F: -268 ± 9, 71 ± 9
C=CC1C(=C=C=C(C)C)P1C → CC(C)=C1C#CP(C)C=CC1: -77 ± 3, 126 ± 3
C=C=CC(C)(C=C)C=C → C#CCC/C=C(\C)C=C: -25 ± 2, 144 ± 2
C=CON(C)C(=C)CCl → C/N=C(/CCl)CCC=O: -212 ± 3, 92 ± 3
CC(=O)CC(=O)CC/N=C\N → C=NC(N)OC(=C)CC(C)=O: +106 ± 3, 218 ± 3
C=CC/C(C#CC)=N/N → C=CCC(C)=C=C=NN: +65 ± 3, 166 ± 3
C=C/C(=C\Br)N(C)C(=O)Cl → C/N=C(/Cl)OCC=C=CBr: +172 ± 3, 307 ± 3
C/C=C(/C)OC1CC1=C=N → CC(=O)C(C)C(=N)C1=CC1: -76 ± 3, 139 ± 3